Loss of acetaldehyde: 6 computed examples (gas phase, no zero-point energy; products apart; closed-shell steps only; from a machine-learned potential)

reaction energy, barrier in kcal/mol
- CC(O)/C=C1/CC=NC1=O → C=C1CC=NC1=O.CC=O: 16.2 ± 0.7, 93.5 ± 0.7
- CCON(C=N)C1CC1 → CC=O.N/C=N\C1CC1: -28.4 ± 0.6, 40.4 ± 0.6
- CCOC(=O)N(C)N → CC=O.CN(N)[C]O: 60.0 ± 0.6, 94.1 ± 0.6
- CC(=N)C#CC(C)O → C#CC(C)=N.CC=O: 15.5 ± 0.6, 77.3 ± 0.6
- C=CO/C(N)=C\C(C)(O)CN → CC(O)(C=C=N)CN.CC=O: 11.1 ± 0.8, 43.7 ± 0.8
- CC(ON)C(=S)C(C)(C)C → CC(C)(C)C(N)=S.CC=O: -40.7 ± 0.7, 64.7 ± 2.1